Computed reactions, easiest found (gas phase, electronic energies; reactants and products apart; closed-shell steps only; from a machine-learned potential)

Start: CN(Cc1ccc(N)cc1)N=O
  C/N=C/c1ccc(N)cc1.N=O   barrier 56.7 ± 0.8 kcal/mol; ΔE = 27.8 ± 2.2 kcal/mol
  C/N=C\c1ccc(N)cc1.N=O   barrier 62.7 ± 0.8 kcal/mol; ΔE = 33.7 ± 2.2 kcal/mol
  C=NCc1ccc(N)cc1.N=O   barrier 63.3 ± 0.8 kcal/mol; ΔE = 36.0 ± 2.2 kcal/mol
  CN(CC1=CCC(=N)C=C1)N=O   barrier 80.7 ± 0.8 kcal/mol; ΔE = 27.2 ± 0.8 kcal/mol  (hydrogen shift)
  CN(CC1=CCC(N)=C=C1)N=O   barrier 105.1 ± 0.8 kcal/mol; ΔE = 71.4 ± 0.9 kcal/mol

---

Start: CC(Cl)C1=NN1.N=C/C(O)=C/F
  C[C@@H](Cl)[C@H]1NN1[C@@H](F)C(=O)C=N   barrier 31.8 ± 0.8 kcal/mol; ΔE = -33.7 ± 0.8 kcal/mol  (addition)

---

Start: C[C@@H]1CCNO[C@@H]1F
  CC(CCN)C(=O)F   barrier 53.5 ± 2.1 kcal/mol; ΔE = -47.9 ± 0.6 kcal/mol
  C[C@@H]1C[C@@H](N)O[C@@H]1F   barrier 73.7 ± 0.6 kcal/mol; ΔE = -43.8 ± 0.6 kcal/mol
  C/C(=C/F)CCNO   barrier 83.4 ± 0.6 kcal/mol; ΔE = 15.5 ± 0.6 kcal/mol

---

Start: CCCC(=O)CC
  C=C.C=C(O)CC   barrier 64.3 ± 0.3 kcal/mol; ΔE = 37.3 ± 0.3 kcal/mol  (loss of ethylene)
  CC/C=C(/O)CC   barrier 69.4 ± 0.3 kcal/mol; ΔE = 12.3 ± 0.3 kcal/mol  ([1,3] hydrogen shift)
  CC/C=C(\O)CC   barrier 73.1 ± 0.3 kcal/mol; ΔE = 11.2 ± 0.3 kcal/mol  ([1,3] hydrogen shift)
  C/C=C(\O)CCC   barrier 73.5 ± 0.3 kcal/mol; ΔE = 11.0 ± 0.3 kcal/mol  ([1,3] hydrogen shift)
  C=CC.CCC=O   barrier 78.4 ± 0.3 kcal/mol; ΔE = 29.9 ± 0.3 kcal/mol  (loss of propene)
  C=C.CCCC=O   barrier 86.6 ± 0.3 kcal/mol; ΔE = 32.8 ± 0.3 kcal/mol  (loss of ethylene)
  CC=C=O.CCC   barrier 87.7 ± 0.3 kcal/mol; ΔE = 29.5 ± 0.3 kcal/mol
  CCC1(O)CCC1   barrier 90.2 ± 0.3 kcal/mol; ΔE = 17.2 ± 0.3 kcal/mol

---

Start: C/N=C(/O)C(O)OC
  CNC(=O)C(O)OC   barrier 32.4 ± 0.6 kcal/mol; ΔE = -14.6 ± 0.6 kcal/mol  ([1,3] hydrogen shift)

---

Start: O=C(Cl)[BH2-][O+]=C1CC(=O)C1
  O=C1CC(=O)C1.[O+]#C[BH2-]Cl   barrier 12.8 ± 0.7 kcal/mol; ΔE = -4.3 ± 0.7 kcal/mol
  O=C1C=C(O[BH2-]C(=[OH+])Cl)C1   barrier 20.1 ± 0.7 kcal/mol; ΔE = 10.7 ± 0.7 kcal/mol  ([1,6] hydrogen shift)
  C/C(C=C=O)=[O+]\[BH2-]C(=O)Cl   barrier 74.7 ± 0.8 kcal/mol; ΔE = -14.8 ± 0.7 kcal/mol

---

Start: CC(C)C[C@@H]1C[C@@H](CO)NP1
  C=C1CC(CC(C)C)PN1.O   barrier 83.0 ± 0.8 kcal/mol; ΔE = 6.8 ± 0.8 kcal/mol  (loss of water)
  CC(C)CC1C=CNP1.CO   barrier 91.2 ± 2.1 kcal/mol; ΔE = 25.8 ± 0.8 kcal/mol  (loss of methanol)
  C=O.CC(C)CC1CCNP1   barrier 99.3 ± 0.8 kcal/mol; ΔE = 23.6 ± 0.8 kcal/mol  (loss of formaldehyde)
  CC(C)CC(C)P/N=C/CO   barrier 106.0 ± 0.8 kcal/mol; ΔE = 15.8 ± 0.8 kcal/mol
  CC(C)CC(C)P/N=C\CO   barrier 109.6 ± 0.8 kcal/mol; ΔE = 20.6 ± 0.8 kcal/mol

---

Start: CC1(C(=O)S)C=N1
  CC1(C(O)=S)C=N1   barrier 31.8 ± 0.5 kcal/mol; ΔE = 2.9 ± 0.5 kcal/mol  ([1,3] hydrogen shift)
  C[C@@]12N[C@@H]1SC2=O   barrier 36.4 ± 0.5 kcal/mol; ΔE = -9.0 ± 0.5 kcal/mol
  [C-]#[N+]C(C)C(=O)S   barrier 42.1 ± 0.5 kcal/mol; ΔE = -14.9 ± 0.5 kcal/mol
  CC1=NC1.O=C=S   barrier 46.5 ± 0.6 kcal/mol; ΔE = -7.4 ± 0.5 kcal/mol